Lowest calculated barriers found (electronic energies, gas phase; relative to separate molecules; closed-shell steps only; machine-learned potential)

From C=C(S)CCC.CCC1C=NO1

| product | barrier (kJ/mol) | reaction energy (kJ/mol) | kind |
|---|---|---|---|
| CCCC(=S)C[C@@H]1NO[C@@H]1CC | 83 ± 4 | -73 ± 4 | addition |
| CCCC(=S)CN1CC(CC)O1 | 118 ± 4 | -59 ± 4 | addition |

* * *

From N1N[C@H]2O[C@@H]12.O=CP12=C3NSC31O2

| product | barrier (kJ/mol) | reaction energy (kJ/mol) | kind |
|---|---|---|---|
| N=C1C2(S/C=[NH+]\NC=O)OP12=C[O-] | 134 ± 4 | -329 ± 4 |  |

* * *

From C=C1C[C@@]2(F)O[C@@]12[SiH3]

| product | barrier (kJ/mol) | reaction energy (kJ/mol) | kind |
|---|---|---|---|
| C=C1CC1([SiH3])C(=O)F | 135 ± 9 | -130 ± 2 |  |
| O=C(F)CC1=C([SiH3])C1 | 161 ± 2 | -85 ± 2 |  |
| C=C1CC(=O)C1(F)[SiH3] | 180 ± 9 | -88 ± 2 |  |
| C=C1CC(O)(F)C1=[SiH2] | 240 ± 9 | -24 ± 2 |  |
| C=C1C=C(F)C1(O)[SiH3] | 291 ± 2 | -36 ± 2 |  |

* * *

From C[C@@]1(O[SiH3])[C@@H](SO)N1P

| product | barrier (kJ/mol) | reaction energy (kJ/mol) | kind |
|---|---|---|---|
| CC(CSO)(N=P)O[SiH3] | 234 ± 3 | -47 ± 3 |  |